[1,3] hydrogen shift, calculated reaction energy (gas phase, electronic energies; closed-shell steps only; machine-learned potential)

(reaction energy; kJ/mol)
CC(O)N1BC1 | C/C(O)=[N+]1\[BH2-]C1 | -16 ± 2
CSP1O[C@@H](S)N(C)[C@H]1C | CSP1OC([S-])[NH+](C)C1C | 64 ± 3
CSC[C@@H](O)[C@H](N)S | CSC[C@@H](O)[C@H]([NH3+])[S-] | 78 ± 2
CCN(O)C(=O)S | CC[NH+](O)C(=O)[S-] | 24 ± 2
OC/N=C(/O)P | O=C(P)NCO | -61 ± 2
CN(CO)CC(=O)S | CN(CO)CC(O)=S | 14 ± 2
C[C@@](N)(S)[C@](C)(Cl)C#N | C[C@@]([NH3+])([S-])[C@](C)(Cl)C#N | 85 ± 3
BC(CN)C(=O)O | BC(CN)=C(O)O | 15 ± 2
CC(C)/C=C/S | CC(C)CC=S | -4 ± 2
FC(F)(F)/C=C\S | FC(F)(F)CC=S | -10 ± 2
CP/C(OP)=C(/C)NS | CP/C(=[O+]\P)C(C)N[S-] | 130 ± 9
C=CC(=C=C=N)CC=O | C=CC(=C=C=N)/C=C/O | 22 ± 3
O=C(CCl)CC(F)S | O/C(=C/C(F)S)CCl | 43 ± 2
C/C=N/CC1=CCC1 | C=CNCC1=CCC1 | 18 ± 2
C=CO[C@@]1(C)C[C@@]1(C)N | C=CO[C@@]1(C)[CH-][C@@]1(C)[NH3+] | 250 ± 3
C/C(CN(C)C)=N/O | C=C(CN(C)C)NO | 49 ± 2
C=CNC1=NC1 | C/C=N/C1=NC1 | 7 ± 2
CCC(C=O)C[SiH3] | CC/C(=C/O)C[SiH3] | 25 ± 2
CC(=O)O/C=C\S | C=C(O)O/C=C\S | 119 ± 2
NC(Cl)(Cl)C(=O)C1CSS1 | NC(Cl)(Cl)/C(O)=C1\CSS1 | 42 ± 3
C[C@H]1CC[C@@H](N)CC1 | C[C@@H]1C[CH-][C@H]([NH3+])CC1 | 318 ± 2
C=C=NC(OC)C(=O)O | C=C=NC(OC)=C(O)O | 77 ± 3
C/N=C1\O[C@@H](Cl)OC(=O)[C@H]1C | C/N=C1\OC(Cl)OC(O)=C1C | 40 ± 3
CCCC(=N)CN(C)C | CCC/C(N)=C\N(C)C | 18 ± 3
N=CC(F)CCN | N/C=C(/F)CCN | 7 ± 2